Calculated reaction energies (gas phase, electronic energies; reactants and products apart; closed-shell steps only; machine-learned potential)

Reactant: O=C(C[SiH3])OCBr
Product: C=C(O[SiH3])OCBr
Reaction energy: 24 ± 2 kJ/mol

Reactant: O=C(C[SiH3])OCBr
Product: O/C(=C\[SiH3])OCBr
Reaction energy: 90 ± 2 kJ/mol

Reactant: C/C=C/C(P)OC
Product: C=O.CC/C=C/P
Reaction energy: 38 ± 2 kJ/mol

Reactant: C/C=C/C(P)OC
Product: C/C=C/C=P.CO
Reaction energy: 35 ± 2 kJ/mol

Reactant: C/C=C/C(P)OC
Product: C=O.CC/C=C\P
Reaction energy: 38 ± 2 kJ/mol

Reactant: CP(C)c1ccc(CN)o1
Product: CP(C)C(=O)/C=C\C=C\N
Reaction energy: 39 ± 3 kJ/mol

Reactant: CP(C)c1ccc(CN)o1
Product: CP(C)C1=CCC2(CN2)O1
Reaction energy: 117 ± 3 kJ/mol

Reactant: CP(C)c1ccc(CN)o1
Product: CP(C)C#CCC(=O)CN
Reaction energy: 114 ± 3 kJ/mol

Reactant: CP(C)c1ccc(CN)o1
Product: CP1#CC=CC(O)(CN)C1
Reaction energy: 273 ± 3 kJ/mol

Reactant: COCOC(=O)CB(O)O
Product: COCO/C(O)=C\B(O)O
Reaction energy: 86 ± 3 kJ/mol

Reactant: COCOC(=O)CB(O)O
Product: COCO.O=C=CB(O)O
Reaction energy: 118 ± 3 kJ/mol

Reactant: COCOC(=O)CB(O)O
Product: COC=O.O[C]CB(O)O
Reaction energy: 262 ± 3 kJ/mol

Reactant: COCOC(=O)CB(O)O
Product: COCOCB(O)O.[C-]#[O+]
Reaction energy: 120 ± 3 kJ/mol

Reactant: Nc1ccc(-c2ccco2)cc1
Product: N=C1C=CC(c2ccco2)=CC1
Reaction energy: 114 ± 4 kJ/mol

Reactant: CC[C@@H](C)[C@@H]1CC[C@@H]1O
Product: CC[C@@H](C)[C@H]1C=CC1.O
Reaction energy: 72 ± 2 kJ/mol

Reactant: CC[C@@H](C)[C@@H]1CC[C@@H]1O
Product: CCC(C)CCCC=O
Reaction energy: -54 ± 2 kJ/mol

Reactant: CC[C@@H](C)[C@@H]1CC[C@@H]1O
Product: CC[C@@H](C)[C@@H](C=O)CC
Reaction energy: -56 ± 2 kJ/mol

Reactant: COC(F)([SiH3])CCl
Product: COC(CCl)[SiH2]F
Reaction energy: -186 ± 2 kJ/mol

Reactant: COC(F)([SiH3])CCl
Product: C=C(F)OC.[SiH3]Cl
Reaction energy: -53 ± 2 kJ/mol

Reactant: COC(F)([SiH3])CCl
Product: CO[SiH2]C(F)CCl
Reaction energy: -132 ± 2 kJ/mol

Reactant: COC(F)([SiH3])CCl
Product: COC(=[SiH2])CCl.F
Reaction energy: 147 ± 2 kJ/mol

Reactant: COC(F)([SiH3])CCl
Product: C[OH+]C(F)([SiH2-])CCl
Reaction energy: 270 ± 2 kJ/mol

Reactant: COC(F)([SiH3])CCl
Product: CO.F/C([SiH3])=C\Cl
Reaction energy: 86 ± 2 kJ/mol

Reactant: COC(F)([SiH3])CCl
Product: CF.O=C([SiH3])CCl
Reaction energy: 49 ± 2 kJ/mol

Reactant: CC(P)C(=N)C=O
Product: C[C@@H]1P[C@@]1(N)C=O
Reaction energy: -4 ± 2 kJ/mol

Reactant: CC(P)C(=N)C=O
Product: CC(P)[C]N.[C-]#[O+]
Reaction energy: 151 ± 2 kJ/mol

Reactant: CC(P)C(=N)C=O
Product: CC1POCC1=N
Reaction energy: -70 ± 2 kJ/mol

Reactant: CC(P)C(=N)C=O
Product: CC(P)/C=N/C=O
Reaction energy: -5 ± 2 kJ/mol

Reactant: CC(P)C(=N)C=O
Product: CCP.N#CC=O
Reaction energy: 75 ± 2 kJ/mol

Reactant: C[C@@H]1[C@H](O)OCN1O
Product: CC1C(O)OC[NH+]1[O-]
Reaction energy: 60 ± 2 kJ/mol

Reactant: C[C@@H]1[C@H](O)OCN1O
Product: C[C@H]1N=CO[C@H]1O.O
Reaction energy: -142 ± 2 kJ/mol

Reactant: C[C@@H]1[C@H](O)OCN1O
Product: CO[C@@H](O)[C@@H](C)N=O
Reaction energy: 85 ± 2 kJ/mol

Reactant: C[C@@H]1[C@H](O)OCN1O
Product: CCC(O)OCN=O
Reaction energy: 81 ± 2 kJ/mol

Reactant: CP(C)(=O)c1ccc(F)o1
Product: C=P(C)(O)c1ccc(F)o1
Reaction energy: 153 ± 3 kJ/mol

Reactant: CP(C)(=O)c1ccc(F)o1
Product: CP(C)(=O)C=C=CC(=O)F
Reaction energy: 37 ± 3 kJ/mol

Reactant: CP(C)(=O)c1ccc(F)o1
Product: CP1(=O)CC12C=CC(F)O2
Reaction energy: 124 ± 3 kJ/mol

Reactant: CP(C)(=O)c1ccc(F)o1
Product: C/[P+]([O-])=C1/C=CC(C)(F)O1
Reaction energy: 117 ± 3 kJ/mol

Reactant: CC(C)O/N=C\F
Product: C=CC.O=NCF
Reaction energy: 161 ± 2 kJ/mol

Reactant: CC(C)O/N=C\F
Product: F.[C-]#[N+]OC(C)C
Reaction energy: 138 ± 2 kJ/mol

Reactant: CC(C)O/N=C\F
Product: CC(C)ON[C]F
Reaction energy: 141 ± 2 kJ/mol

Reactant: C=COC.CC(=O)OCOC(C)=O
Product: C=C(OCCOC)OCOC(C)=O
Reaction energy: 82 ± 2 kJ/mol

Reactant: C=COC.CC(=O)OCOC(C)=O
Product: CO[C@@H]1CO[C@@](C)(C(C)=O)OCO1
Reaction energy: 47 ± 2 kJ/mol